Calculated reactions, lowest barriers found (electronic energies, gas phase; reactants and products apart; from a machine-learned potential, ±0.7 kcal/mol)

# C=CCNC.CP1=NC=1F
  C=CCN(C)P(C)C#N.F   reaction energy -45.2 kcal/mol, Ea = -0.1 kcal/mol
  CN/C=C/CN1C(F)P1C   reaction energy -27.2 kcal/mol, Ea = 27.6 kcal/mol

# CB[C@@H](C)/N=N/[C@@](C)(N)F
  CB/C(C)=N\NC(C)(N)F   reaction energy -5.6 kcal/mol, Ea = 42.2 kcal/mol
  CBC(C)/N=N/C(C)=N.F   reaction energy 13.2 kcal/mol, Ea = 44.4 kcal/mol
  CB/C(C)=N/N=C(/C)N.F   reaction energy -4.3 kcal/mol, Ea = 57.2 kcal/mol
  CBC(C)N=N.CC(=N)F   reaction energy 18.3 kcal/mol, Ea = 61.1 kcal/mol